Lowest calculated barriers found (gas phase, no zero-point energy; products apart; closed-shell steps only; ±0.8 kcal/mol)

reaction, barrier, reaction energy (kcal/mol)
N=C(CCC(=O)O)OCCO -> NC1(OCCO)CC=C(O)O1 | 42.7 | +25.7
N=C(CCC(=O)O)OCCO -> OCCOC1=NC(O)(O)CC1 | 54.1 | +7.3
N=C(CCC(=O)O)OCCO -> N=C1CCC(=O)O1.OCCO | 58.9 | +15.6
N=C(CCC(=O)O)OCCO -> C=CO.N=C(O)CCC(=O)O | 74.5 | +12.3
N=C(CCC(=O)O)OCCO -> N/C(=C/CC(=O)O)OCCO | 74.6 | +12.5
N=C(CCC(=O)O)OCCO -> C=COC(=N)CCC(=O)O.O | 77.6 | +13.7
N=C(CCC(=O)O)OCCO -> CCC(=N)OCCO.O=C=O | 82.5 | -6.0
CN(C)COC(=N)CC(F)F -> CN(C)CO/C(N)=C/C(F)F | 69.3 | +10.9
CN(C)COC(=N)CC(F)F -> CN(C)C=O.N=CCC(F)F | 75.3 | +2.4
CN(C)COC(=N)CC(F)F -> CN(C)CO.N=C=CC(F)F | 82.2 | +37.6
CN(C)COC(=N)CC(F)F -> CN(C)C=O.N[C]CC(F)F | 88.2 | +37.6
CN(C)COC(=N)CC(F)F -> C=NC.CNC(=O)CC(F)F | 90.8 | +1.1
CN(C)COC(=N)CC(F)F -> CN(C)COC(=N)C(F)CF | 104.6 | +10.8
CN(C)COC(=N)CC(F)F -> CC(F)F.CN(C)COC#N | 107.9 | +22.3